Easiest reactions found, calculated (gas phase, no zero-point energy; products apart; closed-shell steps only; machine-learned potential)

# N/C=C1\NSN(O)C1CO
  N=C([C@@H](N)O)[C@@H](CO)N=S   barrier 180 ± 3 kJ/mol, reaction energy -70 ± 9 kJ/mol
  N/C=C1\NSN=C1CO.O   barrier 184 ± 3 kJ/mol, reaction energy -147 ± 3 kJ/mol
  C=O.NCC1=CN(O)SN1   barrier 198 ± 3 kJ/mol, reaction energy +101 ± 3 kJ/mol
  N/C=C(\NS)C(CO)N=O   barrier 233 ± 3 kJ/mol, reaction energy +67 ± 3 kJ/mol

# CC(=O)C(O)C(C)=C=O
  CC1=C(O)C(C)C(=O)O1   barrier 190 ± 2 kJ/mol, reaction energy -75 ± 2 kJ/mol
  CC(=O)C=O.CC=C=O   barrier 256 ± 2 kJ/mol, reaction energy +87 ± 2 kJ/mol
  C=C1C(=O)[C@@](C)(O)[C@@H]1O   barrier 273 ± 2 kJ/mol, reaction energy +66 ± 2 kJ/mol
  C=C1OC(=O)[C@@H](C)[C@@H]1O   barrier 280 ± 2 kJ/mol, reaction energy -66 ± 2 kJ/mol
  C=C1C(=O)O[C@@H](C)[C@H]1O   barrier 293 ± 9 kJ/mol, reaction energy -62 ± 2 kJ/mol
  CC(=C=O)/C(O)=C(/C)O   barrier 301 ± 2 kJ/mol, reaction energy +45 ± 2 kJ/mol
  CC(=O)C1OC(O)=C1C   barrier 327 ± 2 kJ/mol, reaction energy +67 ± 2 kJ/mol

# C/C=C1/CCCOC1
  C=C(CC)CCC=O   barrier 249 ± 1 kJ/mol, reaction energy +1 ± 1 kJ/mol
  C=CC(=C)CCCO   barrier 317 ± 1 kJ/mol, reaction energy +42 ± 1 kJ/mol